Calculated reaction energies (electronic energies, gas phase; relative to separate molecules; machine-learned potential, ±4 kJ/mol)

# C#CC1=CCC1.C=CC(=C)OC

| product | reaction energy (kJ/mol) | kind |
|---|---|---|
| C#C[C@]12CC[C@H]1CC=C(OC)C2 | -186 | [4+2] cycloaddition |
| C=C(OC)[C@H]1C=C=C2CC[C@H]2C1 | -72 | [4+2] cycloaddition |
| C#CC1(CCC(=C)OC)C=CC1 | -82 | addition |

---

# C=CC(=C)OC.ClCC1=CCC1

| product | reaction energy (kJ/mol) | kind |
|---|---|---|
| COC1=CC[C@H]2CC[C@@]2(CCl)C1 | -196 | [4+2] cycloaddition |
| C=C(OC)[C@H](C)[C@@H]1CC/C1=C\Cl | -107 | addition |
| C=C[C@](C)(OC)[C@]1(CCl)C=CC1 | -62 | addition |
| C=C(OC)[C@H](C)[C@@H]1CC=C1CCl | -104 | addition |